Easiest reactions found, calculated (gas phase, electronic energies; relative to separate molecules; products apart, ions in contact; closed-shell steps only; machine-learned potential)

**OC1=C2CN2N1**
→ N=C(O)C1=NC1: Ea = 14.1 ± 0.4 kcal/mol, ΔE -68.3 ± 0.4 kcal/mol  (ring opening)
→ C=C1[N-][NH+]=C1O: Ea = 21.6 ± 0.4 kcal/mol, ΔE -19.0 ± 0.5 kcal/mol  (ring opening)
→ O=C1NN2CC12: Ea = 32.4 ± 0.4 kcal/mol, ΔE -54.9 ± 0.4 kcal/mol  ([1,3] hydrogen shift)
→ N=NCC#CO: Ea = 35.3 ± 0.4 kcal/mol, ΔE -29.4 ± 0.4 kcal/mol
→ N=C(O)C1=CN1: Ea = 53.7 ± 0.4 kcal/mol, ΔE -37.5 ± 0.4 kcal/mol
→ [CH]N1C=C(O)N1: Ea = 59.7 ± 0.4 kcal/mol, ΔE -2.6 ± 0.4 kcal/mol
**CCC[C@H](N)[C@@H](N)CCN**
→ CCCC(N)C=N.CCN: Ea = 102.5 ± 0.7 kcal/mol, ΔE 18.0 ± 0.7 kcal/mol
→ CCCCN.N/C=C/CN: Ea = 109.8 ± 0.8 kcal/mol, ΔE 22.6 ± 0.7 kcal/mol
**C=NNCC=O.NNC(N)=C=O**
→ C=NNCC(O)NC(=C=O)NN: Ea = 27.7 ± 0.8 kcal/mol, ΔE -15.0 ± 0.8 kcal/mol  (addition)
**CCCN(O)CC=S**
→ C=CS.CC/C=N/O: Ea = 42.7 ± 0.6 kcal/mol, ΔE 7.2 ± 0.6 kcal/mol
→ CCCN1CC(S)O1: Ea = 43.7 ± 0.6 kcal/mol, ΔE 7.3 ± 0.6 kcal/mol
→ CCCN(O)/C=C/S: Ea = 57.7 ± 0.6 kcal/mol, ΔE 0.0 ± 0.6 kcal/mol  ([1,3] hydrogen shift)
→ CC/C=N/CC=S.O: Ea = 58.9 ± 0.6 kcal/mol, ΔE -25.0 ± 0.6 kcal/mol  (loss of water)
**CB1[C@H]2O[C@@]12C**
→ CB=CC(C)=O: Ea = 19.6 ± 0.5 kcal/mol, ΔE -31.2 ± 0.4 kcal/mol
→ CB=C(C)C=O: Ea = 21.0 ± 0.5 kcal/mol, ΔE -25.7 ± 0.4 kcal/mol
**C=C1PC1=N.CCSS**
→ C=C1PC1=[NH2+].CCS[S-]: Ea = 17.4 ± 2.1 kcal/mol, ΔE 13.5 ± 2.1 kcal/mol  (hydrogen transfer between molecules)
→ C=C(P)C(=N)SSCC: Ea = 25.8 ± 0.6 kcal/mol, ΔE -46.5 ± 0.6 kcal/mol
→ CC1=PC1=N.CC[SH]=S: Ea = 37.7 ± 0.7 kcal/mol, ΔE 7.9 ± 0.6 kcal/mol
**NN1SC(F)C/C1=N/C(=O)F**
→ O[C@]1(F)N=C2C[C@@H](F)SN2N1: Ea = 38.2 ± 0.8 kcal/mol, ΔE 3.9 ± 0.8 kcal/mol
**C=C1C/C1=N/O.ClC1C=CNO1**
→ C[C@]1([C@H]2C=NO[C@@H]2Cl)C/C1=N/O: Ea = 24.0 ± 0.8 kcal/mol, ΔE -48.9 ± 0.8 kcal/mol  (addition)
→ O/N=C1/C[C@H]1C[C@H]1C=NO[C@H]1Cl: Ea = 28.8 ± 0.9 kcal/mol, ΔE -45.1 ± 0.8 kcal/mol  (addition)
→ C=C1C[C@]1(N=O)[C@H]1C[C@H](Cl)ON1: Ea = 30.2 ± 0.8 kcal/mol, ΔE -25.4 ± 0.9 kcal/mol  (addition)
→ C[C@]1([C@H]2C=NO[C@H]2Cl)C/C1=N/O: Ea = 30.6 ± 0.8 kcal/mol, ΔE -43.4 ± 0.8 kcal/mol  (addition)